Calculated relative energies of isomers, kJ/mol (gas phase, electronic energies; best shapes found; from a machine-learned potential)

COC1=C(F)SCC(=O)C1 < C=C1C=C(OC)C(F)(S)O1 < CO/C(=C/C(C)=O)C(F)=S < COC1=CC(C)=[O+]C1(F)[S-] < C/C(O)=C/C1(C(F)=S)CO1 < C=C(O)/C=C(/OC)C(F)=S < COC1=C(F)S[C@]2(C)O[C@H]12 < COC(=C=C(C)O)C(F)=S
0, 16 ± 3, 23 ± 3, 56 ± 3, 65 ± 3, 74 ± 3, 95 ± 3, 108 ± 3

---

CC1CCSC=N1 < C1=NCCCCS1 < C=NC1CCSC1 < C1=NCSCCC1 < C1CC2CN2CS1
0, 32 ± 2, 39 ± 2, 42 ± 2, 106 ± 2

---

C/N=C(\CF)C(=N)O < C=C(C(=N)F)N(C)O < C/[N+]([O-])=C(/C=N)CF < CN(O)C(=C=N)CF < CN(O)C1(CF)C=N1
0, 145 ± 2, 173 ± 2, 243 ± 2, 297 ± 2

---

CCC1=C(SN)C(=O)OC1 < CCC1(N)COC(=O)C1=S < CCc1coc(O)c1SN < CCC(C=O)C(=C=O)SN < CC/C(=C/O)C(=C=O)SN
0, 3 ± 3, 48 ± 3, 100 ± 3, 111 ± 3

---

CN(C)C1=C[SiH](C)OCC1 < C[SiH2]C1=C(N(C)C)CCO1 ≈ C/C=C(\C(=O)[SiH2]C)N(C)C < C=CC(C(=O)[SiH2]C)N(C)C < C[SiH2][C@]12OC[C@H]1[C@H]2N(C)C
0, 195 ± 3, 195 ± 3, 218 ± 3, 332 ± 3

---

F[C@H]1O[C@H](Cl)C(=S)S1 < FC1OC(Cl)=C(S)S1 < FC(=S)OC(Cl)C=S < FC(=S)C(Cl)OC=S < FC(S)OC(Cl)=C=S
0, 29 ± 2, 66 ± 2, 68 ± 2, 159 ± 2

---

OC1C=CCOC1(F)F < O=CC/C=C(\O)C(F)F < O=C(C/C=C\O)C(F)F < O=C/C=C\C(O)C(F)F < FC(F)C1C=CCOO1
0, 41 ± 3, 42 ± 3, 52 ± 3, 281 ± 3

---

C=CC(O)(C#CC)C(N)=O < C=CC1(C(N)=O)O/C1=C/C < C=C=C1[C@H](C)[C@@]1(O)C(N)=O < C=C[C@]1(C#CC)O[C@]1(N)O
0, 19 ± 3, 54 ± 3, 115 ± 3

---

C/N=C(F)/C(C)=C(/N)NO < CN/C(F)=C(C)\C(N)=N/O < CNC(F)/C(C)=C(/N)N=O
0, 6 ± 3, 63 ± 3

---

CC(C)=C(S)C(=N)CC(=O)O < CC(C)=C(S)C1(NO)CC1=O < CC(C)C(=[SH+])C1(N[O-])CC1=O
0, 347 ± 3, 523 ± 9